Calculated reactions (electronic energies, gas phase)

From CON(S)[C@H](N)[C@@H]1O[SiH2]1
* CON(S)[C@@H]1[NH2+][C@H]1[SiH2][O-], activation energy 30.4 ± 0.6 kcal/mol
* CO.N[C@@H](N=S)[C@@H]1O[SiH2]1, activation energy 35.2 ± 0.6 kcal/mol  (loss of methanol)
* CON(S)/C(N)=C/[SiH2]O, activation energy 49.8 ± 0.6 kcal/mol
From Cc1cccn1OC(=S)Cl
* CC1=NC=CC1SC(=O)Cl, activation energy 28.6 ± 0.9 kcal/mol  ([3,3] sigmatropic shift)
* CC1=CC(SC(=O)Cl)C=N1, activation energy 30.4 ± 0.7 kcal/mol  ([3,3] sigmatropic shift)
From FC1=CN2SC2C1=S
* FC1=CN=C(S)C1=S, activation energy 36.7 ± 2.1 kcal/mol
* Fc1cn[s+]cc1[S-], activation energy 37.5 ± 0.6 kcal/mol  (ring opening)